Isomers, calculated energies in kcal/mol (gas phase, electronic energies; best shapes found; ±0.6 kcal/mol)

N#C/C=C1\COC=N1 < N=C=C=C1COC=N1 < N=C=C1C/C1=N\C=O < N=C=C=C1CO[C]N1 < [C-]#[N+]C(=C=C=N)CO < N=C=C=C1CN1C=O
0.0, 39.8, 61.1, 65.5, 66.5, 69.3

CSN(C)CC(=O)CF < CSN(C)CC1(F)CO1 < C=C(CN(C)SC)OF
0.0, 15.2, 84.2